Computed reactions, easiest found (gas phase, no zero-point energy; products apart; machine-learned potential, ±3 kJ/mol)

COC(C)(N=O)N=C(C)C
* C=O.CC(C)=N/C(C)=N/O, ΔE -31 kJ/mol   barrier 185 kJ/mol